Computed reactions and barriers (gas phase, electronic energies; products apart; closed-shell steps only; from a machine-learned potential)

reactant: C#CC[CH2:1][C:2](=O)[S:3]CCC(=O)O
product: C#CC[CH:1]=[C:2]=O.O=C(O)CC[SH:3]
bonds: broken C1-H4, C2-S3; formed S3-H4
reaction energy: 38 ± 1 kcal/mol
barrier: 71 ± 1 kcal/mol

reactant: C#CC[CH2:1]C(SCCC(=O)O)=[O:2]
product: C#CC/[CH:1]=C(/SCCC(=O)O)[OH:2]
bonds: broken C1-H3; formed O2-H3
reaction energy: 20 ± 1 kcal/mol
barrier: 75 ± 1 kcal/mol

reactant: C#CCCC(=O)SC[CH2:1]C(O)=[O:2]
product: C#CCCC(=O)SC[CH:1]=C(O)[OH:2]
bonds: broken C1-H3; formed O2-H3
reaction energy: 20 ± 1 kcal/mol
barrier: 76 ± 1 kcal/mol

reactant: C#CCCC(=O)SC[CH2:1][C:2](=O)[OH:3]
product: C#CCCC(=O)SC[CH3:1].O=[C:2]=[O:3]
bonds: broken C1-C2, O3-H4; formed C1-H4
reaction energy: -5 ± 1 kcal/mol
barrier: 76 ± 1 kcal/mol

reactant: C#CCCC(=O)SC[CH2:1][C:2](=O)[OH:3]
product: C#CCCC(=O)SC[CH:1]=[C:2]=O.[OH2:3]
bonds: broken C1-H4, C2-O3; formed O3-H4
reaction energy: 38 ± 1 kcal/mol
barrier: 80 ± 1 kcal/mol

reactant: O=C(O)C[CH2:3][S:2]C(CC[C:4]#[CH:5])=[O:1]
product: O=C(O)C[CH2:3]/[CH:5]=[C:4]1/CCC(=[S:2])[O:1]1
bonds: broken S2-C3; formed O1-C4, C3-C5
reaction energy: -21 ± 1 kcal/mol
barrier: 91 ± 2 kcal/mol

reactant: COCCC(=[O:1])[S:2][CH2:3]C#[CH:4]
product: COCCC([O:1][CH:4]=C=[CH2:3])=[S:2]
bonds: broken S2-C3; formed O1-C4
reaction energy: 16 ± 1 kcal/mol
barrier: 47 ± 1 kcal/mol

reactant: C#CC[S:3][C:2](=O)[CH2:1]COC
product: C#CC[SH:3].COC[CH:1]=[C:2]=O
bonds: broken C1-H4, C2-S3; formed S3-H4
reaction energy: 35 ± 1 kcal/mol
barrier: 70 ± 1 kcal/mol

reactant: C#CCSC([CH2:1]COC)=[O:2]
product: C#CCS/C(=[CH:1]/COC)[OH:2]
bonds: broken C1-H3; formed O2-H3
reaction energy: 15 ± 1 kcal/mol
barrier: 72 ± 1 kcal/mol

reactant: COCC[C:1](S[CH2:3]C#[CH:4])=[O:2]
product: COCC[CH:1]1S[CH:3]=C=[CH:4][O:2]1
bonds: broken C3-H5; formed C1-H5, O2-C4
reaction energy: 28 ± 1 kcal/mol
barrier: 78 ± 1 kcal/mol

reactant: COCC[C:1](S[CH2:3]C#[CH:4])=[O:2]
product: COCC[C:1]1([OH:2])S[CH:3]=C=[CH:4]1
bonds: broken C3-H5; formed C1-C4, O2-H5
reaction energy: 40 ± 2 kcal/mol
barrier: 85 ± 2 kcal/mol